Calculated barriers (electronic energies, gas phase; closed-shell steps only; from a machine-learned potential, ±0.6 kcal/mol)

CC/C=C/N(C)C=O
- C#CCC.C/N=C/O: barrier 76.4 kcal/mol

FCC([SiH3])OCBr
- C=COCBr.F[SiH3]: barrier 36.4 kcal/mol
- FCC[SiH2]OCBr: barrier 57.1 kcal/mol
- C=C([SiH3])OCBr.F: barrier 62.0 kcal/mol  (loss of hydrogen fluoride)
- C=O.FCC([SiH3])Br: barrier 63.6 kcal/mol  (loss of formaldehyde)
- FCC=[SiH2].OCBr: barrier 73.8 kcal/mol
- FC([SiH3])COCBr: barrier 74.1 kcal/mol

COCCCC(O)S
- COCCCC=S.O: barrier 41.4 kcal/mol  (loss of water)
- COCCCC=O.S: barrier 47.4 kcal/mol  (loss of hydrogen sulfide)
- COCC/C=C/S.O: barrier 72.5 kcal/mol  (loss of water)
- COCCCC(O)=S.[H][H]: barrier 75.4 kcal/mol  (loss of hydrogen)